Calculated barriers (gas phase, electronic energies; relative to separate molecules; machine-learned potential, ±0.8 kcal/mol)

**C=C(N)/C=N/O.FC/C=C/CCl**

| product | barrier (kcal/mol) | kind |
|---|---|---|
| C=C(N)[C@@H](N=O)[C@@H](CCl)CCF | 40.4 | addition |
| C=C(N)[C@@H](N=O)[C@@H](CF)CCCl | 41.1 | addition |